Easiest reactions found, calculated (gas phase, electronic energies; products apart, ions in contact; closed-shell steps only; machine-learned potential)

**C=CC(Br)CC**
- CC/C=C/CBr: ΔE 0.2 ± 0.4 kcal/mol, barrier 44.1 ± 2.0 kcal/mol
- CC/C=C\CBr: ΔE 1.3 ± 0.4 kcal/mol, barrier 46.6 ± 2.0 kcal/mol
- Br.C=C/C=C/C: ΔE 16.9 ± 0.5 kcal/mol, barrier 48.6 ± 0.5 kcal/mol
- Br.C=C/C=C\C: ΔE 18.0 ± 0.5 kcal/mol, barrier 49.2 ± 0.4 kcal/mol
- CC[C@@H]1C[C@H]1Br: ΔE 8.5 ± 0.4 kcal/mol, barrier 56.1 ± 2.0 kcal/mol
- C/C=C/Br.C=C: ΔE 28.0 ± 0.4 kcal/mol, barrier 62.5 ± 0.4 kcal/mol
- Br.C=C=CCC: ΔE 32.1 ± 0.5 kcal/mol, barrier 64.5 ± 0.4 kcal/mol
- C=CC(C)CBr: ΔE 1.0 ± 0.4 kcal/mol, barrier 68.8 ± 0.5 kcal/mol

* * *

**C=COC#CC(N)(S)C=C**
- C=COC#CC([NH3+])([S-])C=C: ΔE 20.0 ± 0.7 kcal/mol, barrier 31.6 ± 0.7 kcal/mol
- C#C.C=CC(N)(S)C=C=O: ΔE -1.0 ± 0.7 kcal/mol, barrier 45.5 ± 0.7 kcal/mol
- C=COC#C[C@@]1(N)S[C@H]1C: ΔE -9.1 ± 0.7 kcal/mol, barrier 55.7 ± 0.7 kcal/mol
- C#C.C=COC=C=C(N)S: ΔE 26.9 ± 0.7 kcal/mol, barrier 64.3 ± 0.7 kcal/mol

* * *

**C=C/C(C)=C(/C)C1=NC1**
- CC1=C=NCCC=C1C: ΔE -7.8 ± 0.7 kcal/mol, barrier 38.7 ± 0.6 kcal/mol
- CC1=CCN2CC2=C1C: ΔE 1.6 ± 0.6 kcal/mol, barrier 58.3 ± 2.1 kcal/mol

* * *

**C=C(N)C(C)(S)SCC**
- CCS[C@@]1(C)S[C@]1(C)N: ΔE -4.0 ± 0.6 kcal/mol, barrier 35.9 ± 0.7 kcal/mol
- C=C(N)C(C)=S.CCS: ΔE 14.2 ± 0.6 kcal/mol, barrier 36.6 ± 0.6 kcal/mol
- CCSC(C)(S)C(C)=N: ΔE -2.0 ± 0.6 kcal/mol, barrier 66.2 ± 0.6 kcal/mol
- C.C=C(N)C(=S)SCC: ΔE 5.9 ± 0.6 kcal/mol, barrier 82.0 ± 0.6 kcal/mol
- C=C=N.CC[SH+][C-](C)S: ΔE 84.1 ± 0.6 kcal/mol, barrier 88.3 ± 0.7 kcal/mol

* * *

**CC[Si@@H](C)[C@H](N)Cl**
- CC[SiH](C)C=[NH2+].[Cl-]: ΔE 14.0 ± 0.5 kcal/mol, barrier 23.1 ± 0.5 kcal/mol
- CC[SiH](C)C=N.Cl: ΔE 21.3 ± 0.5 kcal/mol, barrier 27.9 ± 0.5 kcal/mol
- CC[C@H](N)[Si@@H](C)Cl: ΔE -27.0 ± 0.5 kcal/mol, barrier 28.2 ± 0.5 kcal/mol
- CC[Si](C)(Cl)CN: ΔE -35.3 ± 0.5 kcal/mol, barrier 42.7 ± 0.5 kcal/mol
- CC[Si](C)(N)CCl: ΔE -27.0 ± 0.5 kcal/mol, barrier 77.2 ± 0.5 kcal/mol
- CC[Si@]1(C)N[C@@H]1Cl.[H][H]: ΔE 36.2 ± 0.5 kcal/mol, barrier 79.4 ± 0.6 kcal/mol

* * *

**C[C@@H](NN)[C@@]1(Cl)C=CC(=O)O1**
- C[C@H]1N(N)[C@H]2CC(=O)O[C@]21Cl: ΔE 3.5 ± 0.8 kcal/mol, barrier 57.7 ± 0.8 kcal/mol
- C[C-](N[NH3+])C1(Cl)C=CC(=O)O1: ΔE 69.1 ± 0.8 kcal/mol, barrier 69.9 ± 0.8 kcal/mol
- C/C(NN)=C(Cl)\C=C/C(=O)O: ΔE 6.0 ± 0.8 kcal/mol, barrier 72.5 ± 0.8 kcal/mol
- C/C(NN)=C1\C=CC(=O)O1.Cl: ΔE 6.1 ± 0.8 kcal/mol, barrier 74.8 ± 0.8 kcal/mol

* * *

**Br[C@@H](CC[C@H]1CO1)C1CC1**
- Br.C(=C\C1CC1)/CC1CO1: ΔE 22.9 ± 0.7 kcal/mol, barrier 44.0 ± 0.7 kcal/mol
- Br.C(CCC1CO1)=C1CC1: ΔE 33.2 ± 0.7 kcal/mol, barrier 61.7 ± 0.7 kcal/mol
- OC/C=C/CC(Br)C1CC1: ΔE -9.6 ± 0.7 kcal/mol, barrier 63.8 ± 0.7 kcal/mol

* * *

**C/C=C/CC1CCC1**
- C=C.C=CC/C=C/C: ΔE 22.7 ± 0.3 kcal/mol, barrier 68.4 ± 2.0 kcal/mol
- C[C@@H]1CC[C@H]2CC[C@H]21: ΔE -16.8 ± 0.3 kcal/mol, barrier 101.3 ± 0.3 kcal/mol
- CC[C@@H]1C[C@@H]2CC[C@H]12: ΔE 6.7 ± 0.3 kcal/mol, barrier 103.2 ± 0.3 kcal/mol